Easiest reactions found, calculated (gas phase, no zero-point energy; from a machine-learned potential, ±0.4 kcal/mol)

**CC(=S)C#CCl**
  CC1=C=C(Cl)S1   Ea = 54.4 kcal/mol, ΔE = 53.8 kcal/mol  (ring closure (ring of 4))
  C=C(S)C#CCl   Ea = 59.6 kcal/mol, ΔE = 4.3 kcal/mol  ([1,3] hydrogen shift)
  CC1=C(Cl)C1=S   Ea = 63.7 kcal/mol, ΔE = -1.7 kcal/mol
  C=C1C=C(Cl)S1   Ea = 77.7 kcal/mol, ΔE = -14.6 kcal/mol
  ClC=C=C1CS1   Ea = 80.7 kcal/mol, ΔE = 5.1 kcal/mol
  C=C1S/C1=C\Cl   Ea = 91.7 kcal/mol, ΔE = -2.8 kcal/mol